Isomers by computed energy, kcal/mol (gas phase, no zero-point energy; best shapes found; ±0.5 kcal/mol)

| isomer | energy |
|---|---|
| C=NC(=O)C(C)C | 0.0 |
| CC(C)/N=C/C=O | 6.9 |
| CC(C)N1CC1=O | 22.8 |